Calculated reactions, lowest barriers found (gas phase, electronic energies; reactants and products apart; closed-shell steps only)

Reactant: CCC(C#N)=C(C=O)C=O
Product: C/C=C(C#N)/C(C=O)=C\O
Barrier: 2.49 ± 0.03 eV
Reaction energy: -0.17 ± 0.03 eV

Reactant: CCC(C#N)=C(C=O)C=O
Product: C/C=C(C#N)\C(C=O)=C/O
Barrier: 2.63 ± 0.03 eV
Reaction energy: 0.11 ± 0.03 eV

Reactant: CCC(C#N)=C(C=O)C=O
Product: CCC(=C=N)C(=C=O)C=O
Barrier: 2.75 ± 0.03 eV
Reaction energy: 0.88 ± 0.03 eV

Reactant: CCC(C#N)=C(C=O)C=O
Product: CCC(C#N)C(=C=O)C=O
Barrier: 2.99 ± 0.03 eV
Reaction energy: -0.16 ± 0.03 eV

Reactant: C/C=C(\CC(F)CC)OCC
Product: C/C=C\C/C(=C\C)OCC.F
Barrier: 2.66 ± 0.03 eV
Reaction energy: 0.71 ± 0.03 eV

Reactant: C/C=C(\CC(F)CC)OCC
Product: C/C=C(\C=C\CC)OCC.F
Barrier: 2.67 ± 0.03 eV
Reaction energy: 0.67 ± 0.03 eV

Reactant: C/C=C(\CC(F)CC)OCC
Product: C/C=C/F.C=C(CC)OCC
Barrier: 2.87 ± 0.03 eV
Reaction energy: 1.12 ± 0.03 eV

Reactant: N[C@]12O[C@H]1CC[C@@H]2O
Product: N=C1[C@@H](O)CC[C@@H]1O
Barrier: 1.58 ± 0.02 eV
Reaction energy: -0.33 ± 0.02 eV

Reactant: N[C@]12O[C@H]1CC[C@@H]2O
Product: N[C@]1(O)C=CC[C@@H]1O
Barrier: 2.72 ± 0.02 eV
Reaction energy: -0.37 ± 0.02 eV

Reactant: N[C@]12O[C@H]1CC[C@@H]2O
Product: N[C@]1(O)[C@H]2CC[C@@H]1O2
Barrier: 3.12 ± 0.02 eV
Reaction energy: 0.39 ± 0.02 eV

Reactant: N[C@]12O[C@H]1CC[C@@H]2O
Product: N[C@@]12C=CC[C@@H]1O2.O
Barrier: 3.19 ± 0.02 eV
Reaction energy: 0.78 ± 0.02 eV

Reactant: N[C@]12O[C@H]1CC[C@@H]2O
Product: CC[C@@H]1O[C@]1(N)C=O
Barrier: 3.94 ± 0.02 eV
Reaction energy: 0.46 ± 0.02 eV

Reactant: N[C@]12O[C@H]1CC[C@@H]2O
Product: N=C1OCCCC1O
Barrier: 3.96 ± 0.02 eV
Reaction energy: -0.57 ± 0.02 eV

Reactant: C=C(C=O)NP.CC(=S)CN
Product: CC(CN)SC/C(C=O)=N\P
Barrier: 1.43 ± 0.03 eV
Reaction energy: -0.60 ± 0.03 eV

Reactant: C=C(C=O)NP.CC(=S)CN
Product: CC(=S)CNC(O)/C(C)=N/P
Barrier: 1.87 ± 0.03 eV
Reaction energy: -0.57 ± 0.03 eV

Reactant: C#CC(O)(/N=C/C)OC
Product: C#CC(=O)OC.CC=N
Barrier: 1.70 ± 0.03 eV
Reaction energy: -0.04 ± 0.03 eV

Reactant: C#CC(O)(/N=C/C)OC
Product: C#CC(=O)/N=C/C.CO
Barrier: 1.82 ± 0.03 eV
Reaction energy: 0.40 ± 0.03 eV

Reactant: C#CC(O)(/N=C/C)OC
Product: C#C/C(O)=N\CC.C=O
Barrier: 1.84 ± 0.03 eV
Reaction energy: 0.33 ± 0.03 eV

Reactant: C#CC(O)(/N=C/C)OC
Product: C#C/C(O)=N/CC.C=O
Barrier: 2.02 ± 0.03 eV
Reaction energy: 0.52 ± 0.03 eV

Reactant: C#CC(O)(/N=C/C)OC
Product: C=C=C(O)/N=C/C.C=O
Barrier: 2.13 ± 0.03 eV
Reaction energy: 0.59 ± 0.03 eV

Reactant: CP1CC1.O[C@H]1[SiH2][C@H]1S
Product: CP12(CC1)[SiH2]C(O)C2S
Barrier: 1.02 ± 0.03 eV
Reaction energy: 0.05 ± 0.03 eV

Reactant: CP1CC1.O[C@H]1[SiH2][C@H]1S
Product: OC(CS)[SiH2]CP1CC1
Barrier: 2.45 ± 0.03 eV
Reaction energy: -1.83 ± 0.03 eV

Reactant: C=CN(C(N)=S)C1=C(N)C1
Product: C/C=[N+](\C(=N)[S-])C1=C(N)C1
Barrier: 1.75 ± 0.03 eV
Reaction energy: 0.82 ± 0.03 eV

Reactant: C=CN(C(N)=S)C1=C(N)C1
Product: C=CN(C(=N)S)C1=C(N)C1
Barrier: 1.87 ± 0.03 eV
Reaction energy: 0.68 ± 0.03 eV

Reactant: C=CN(C(N)=S)C1=C(N)C1
Product: C=C/[N+](C(=N)[S-])=C1\CC1N
Barrier: 2.12 ± 0.03 eV
Reaction energy: 0.79 ± 0.03 eV

Reactant: C=CN(C(N)=S)C1=C(N)C1
Product: C#C.NC(=S)/N=C1\CC1N
Barrier: 3.39 ± 0.03 eV
Reaction energy: 1.38 ± 0.03 eV

Reactant: C=CN(C(N)=S)C1=C(N)C1
Product: C=CN(C(N)=S)C(C)=C=N
Barrier: 3.49 ± 0.03 eV
Reaction energy: -1.02 ± 0.03 eV

Reactant: CC[SiH2]/N=C(/N)C(O)[SiH3]
Product: CC[Si@H]1N=C(N)[C@H]([SiH3])O1.[H][H]
Barrier: 1.61 ± 0.03 eV
Reaction energy: -0.68 ± 0.03 eV

Reactant: CC[SiH2]/N=C(/N)C(O)[SiH3]
Product: CC[SiH2]NC(=N)C(O)[SiH3]
Barrier: 1.89 ± 0.03 eV
Reaction energy: -0.04 ± 0.03 eV

Reactant: CC[SiH2]/N=C(/N)C(O)[SiH3]
Product: CC.NC1=N[SiH2]OC1[SiH3]
Barrier: 1.90 ± 0.03 eV
Reaction energy: -0.82 ± 0.03 eV

Reactant: CC[SiH2]/N=C(/N)C(O)[SiH3]
Product: CC[SiH2]/N=C(/N)C[SiH2]O
Barrier: 2.49 ± 0.03 eV
Reaction energy: -2.04 ± 0.03 eV

Reactant: CC[SiH2]/N=C(/N)C(O)[SiH3]
Product: CC[SiH2]N=C=N.OC[SiH3]
Barrier: 4.18 ± 0.03 eV
Reaction energy: 0.83 ± 0.03 eV

Reactant: C/C(Cl)=C(/Br)N1OS1.CC(Br)/C=C/O
Product: C[C@H](Br)[C@@H](C=O)[C@](C)(Cl)[C@@H](Br)N1OS1
Barrier: 1.60 ± 0.04 eV
Reaction energy: -1.15 ± 0.04 eV

Reactant: C=NC(C)(Cl)CCS
Product: C=N/C(C)=C/CS.Cl
Barrier: 1.53 ± 0.02 eV
Reaction energy: 0.89 ± 0.02 eV

Reactant: C=NC(C)(Cl)CCS
Product: CC1(Cl)CCSCN1
Barrier: 1.62 ± 0.03 eV
Reaction energy: -0.68 ± 0.02 eV

Reactant: C=NC(C)(Cl)CCS
Product: C=NC(=C)CCS.Cl
Barrier: 1.64 ± 0.02 eV
Reaction energy: 0.90 ± 0.02 eV

Reactant: C=NC(C)(Cl)CCS
Product: C/N=C(/C)Cl.C=CS
Barrier: 2.38 ± 0.02 eV
Reaction energy: 0.88 ± 0.02 eV

Reactant: C=NC(C)(Cl)CCS
Product: CN1SCCC1(C)Cl
Barrier: 2.68 ± 0.09 eV
Reaction energy: -0.14 ± 0.02 eV

Reactant: C=NC(C)(Cl)CCS
Product: C=CC(C)(Cl)N=C.S
Barrier: 3.30 ± 0.02 eV
Reaction energy: 1.00 ± 0.02 eV

Reactant: CO/C=C(/C)CC(C)C
Product: C=C(C)COC.C=CC
Barrier: 2.79 ± 0.02 eV
Reaction energy: 1.20 ± 0.02 eV

Reactant: CO/C=C(/C)CC(C)C
Product: CC(C)CC(C)(C)C=O
Barrier: 3.58 ± 0.09 eV
Reaction energy: -0.75 ± 0.02 eV

Reactant: CO/C=C(/C)CC(C)C
Product: COC[C@@]1(C)C[C@H](C)C1
Barrier: 4.64 ± 0.02 eV
Reaction energy: 0.26 ± 0.02 eV

Reactant: BrC1OCCCS1
Product: O=CSCCCBr
Barrier: 2.49 ± 0.03 eV
Reaction energy: -0.30 ± 0.02 eV

Reactant: BrC1OCCCS1
Product: C1CSC1.O=CBr
Barrier: 3.15 ± 0.02 eV
Reaction energy: 0.94 ± 0.02 eV

Reactant: BrC1OCCCS1
Product: C=CCSC(O)Br
Barrier: 3.40 ± 0.02 eV
Reaction energy: 0.50 ± 0.02 eV

Reactant: BrC1OCCCS1
Product: CC1CS1.O=CBr
Barrier: 3.50 ± 0.02 eV
Reaction energy: 0.76 ± 0.02 eV

Reactant: BrC1OCCCS1
Product: C[C@H]1CO[C@@H](Br)S1
Barrier: 4.06 ± 0.02 eV
Reaction energy: -0.03 ± 0.02 eV